Isomers, calculated energies in kcal/mol (electronic energies, gas phase; best shapes found; from a machine-learned potential, ±0.6 kcal/mol)

| isomer | energy |
|---|---|
| CC1C=CC=C1N(C)[SiH3] | 0.0 |
| CC1=CCC=C1N(C)[SiH3] | 0.5 |
| CC1=C(N(C)[SiH3])C=CC1 | 1.4 |
| C=C1CCC=C1N(C)[SiH3] | 2.1 |
| CC1CC=C[C-]1[N+](C)=[SiH2] | 23.2 |